Lowest calculated barriers found (gas phase, no zero-point energy; relative to separate molecules; products apart, ions in contact; closed-shell steps only; machine-learned potential)

Reactions of Cc1ccc(COCS)cc1
1. C=S.Cc1ccc(CO)cc1; ΔE = +20 ± 1 kcal/mol, activation energy 41 ± 1 kcal/mol
2. CC1=C[C@@H]2SCOC[C@H]2C=C1; ΔE = +15 ± 1 kcal/mol, activation energy 67 ± 2 kcal/mol
3. C=O.Cc1ccc(CS)cc1; ΔE = +11 ± 1 kcal/mol, activation energy 68 ± 1 kcal/mol
4. SCOCC1=C[C@@H]2C[C@@H]2C=C1; ΔE = +37 ± 1 kcal/mol, activation energy 87 ± 2 kcal/mol

Reactions of CN.COCC(C)C
1. CC(C)CO.CNC; ΔE = -3 ± 1 kcal/mol, activation energy 74 ± 1 kcal/mol
2. CC(C)CO.CCN; ΔE = -11 ± 1 kcal/mol, activation energy 99 ± 2 kcal/mol

Reactions of C#CCCOC.C=COC
1. COCC=C=CC(C)OC; ΔE = -24 ± 1 kcal/mol, activation energy 39 ± 1 kcal/mol

Reactions of COC[N+](=O)[O-].F
1. COCF.O=NO; ΔE = 0 ± 1 kcal/mol, activation energy 38 ± 1 kcal/mol
2. COC[N+](=O)O.[F-]; ΔE = +38 ± 1 kcal/mol, activation energy 39 ± 1 kcal/mol